Substituent effects on [R]CC(N)=S ([1,3] hydrogen shift), computed (electronic energies, gas phase; closed-shell steps only; lowest routes found; ±2 kJ/mol)

R = allyl: C=CCCC(N)=S → C=CC/C=C(\N)S

barrier relative to R = H, reaction energy (kJ/mol)
2-hydroxyethyl: -10, 72
H: 0, 70
fluoro: 1, 74
allyl: 5, 66
tert-butyl: 10, 76
(R = H: 247 kJ/mol)